Isomers by computed energy, kJ/mol (gas phase, no zero-point energy; best shapes found)

CC(C)/C=C/C=N\S(C)(=O)=O < CC(C)C=C=CN=S(C)(=O)O < C=S(=O)(O)/N=C\C=C\C(C)C
0, 183 ± 3, 207 ± 3

CC1C=NB(O)O1 < C=C/C=N\B(O)O < C=C/C=[NH+]\B([O-])O
0, 28 ± 2, 94 ± 2

O=C=CCC=O < O=C=C/C=C\O < O=C=C/C=C/O < O=CC1CC1=O < O=CC1C=C1O
0, 22 ± 1, 29 ± 1, 77 ± 1, 160 ± 1

C#CC1C=CNC1=O < C#CC/C=C\N=C=O < C#C[C@H]1C[C@@H]1N=C=O < C#C/C=C/C=N\C=O < C#CC1C=CN=CO1 < C#CC=C=C/N=C\O < C#CC1=CC1/N=C\O
0, 35 ± 2, 70 ± 2, 93 ± 2, 101 ± 2, 181 ± 2, 252 ± 2

C[SiH2]/C(=C/S)CN < C[Si@H]1[C@H](S)[C@H]1CN < C[SiH2]C1(CS)CN1
0, 54 ± 2, 57 ± 2

CCC(=N)CS < CCC1(N)CS1 < C/C=C(/N)CS
0, 6 ± 2, 14 ± 2

CC(=O)N/C=C\C=S < CC(=O)/N=C/C=C\S < CC(=O)/N=C/CC=S < O=C1CN1/C=C\CS < S/C=C\C/N=C1\CO1
0, 63 ± 2, 84 ± 2, 205 ± 2, 248 ± 2

C/C=C\C=C\N[SiH3] < C/C=C\C=C/N[SiH3] < CC/C=C/C=N/[SiH3] < [SiH3]N/C=C\C1CC1 < [SiH3]/N=C/CC1CC1 < CCC=C=CN[SiH3] < CCC1C=CN1[SiH3] < CC/C=C/[CH-][NH+]=[SiH2]
0, 3 ± 2, 16 ± 2, 47 ± 2, 58 ± 2, 77 ± 2, 84 ± 2, 128 ± 2

C=C(N)C(=C=S)CNN ≈ NNCCC(N)=C=C=S < C=C(N)C#CSCNN < C=C(N)C#CS[CH-]N[NH3+]
0, 0, 47 ± 3, 295 ± 3

CC/C=C\N=C=O < CC1=NC=CCO1 < C=C/C=N\C(C)=O < CC1=N[C@H]2C[C@H]2O1 < C=C/C=[NH+]\C(=C)[O-] < C/C(O)=N/C1C=C1
0, 38 ± 2, 46 ± 2, 73 ± 2, 200 ± 2, 219 ± 2